[4+2] cycloaddition: 15 computed examples (gas phase, no zero-point energy; relative to separate molecules; from a machine-learned potential)

(reaction energy; eV)
- O=C/C=C/C=O.c1c[nH]cn1 → O=C[C@H]1[C@H](C=O)[C@@H]2C=N[C@H]1N2: -0.09 ± 0.03
- C=CC=O.c1ccoc1 → O=C[C@H]1C[C@H]2C=C[C@@H]1O2: -0.44 ± 0.02
- O=C/C=C\Br.c1ccoc1 → O=C[C@H]1[C@@H](Br)[C@@H]2C=C[C@H]1O2: -0.50 ± 0.03
- Nc1ccccc1.O=C/C=C\C=O → N[C@]12C=CC=C[C@H]1[C@@H](C=O)C=CO2: +0.16 ± 0.04
- C=CC(=C)C.O=C/C=C/Oc1ccccc1 → C=C(C)[C@H]1C[C@H](Oc2ccccc2)C=CO1: -1.04 ± 0.03
- C#N.C=CC=O → C1=COC=NC1: -0.65 ± 0.02
- C=CC(=C)OC.CN(C)/C=C/C=O → COC1=CC[C@H](C=O)[C@@H](N(C)C)C1: -1.27 ± 0.04
- O=C/C=C/CO.c1ccoc1 → OC[C@H]1C=CO[C@@H]2OC=C[C@@H]21: -0.53 ± 0.02
- CC(C)(C)/C=C/C=O.c1ccncc1 → CC(C)(C)[C@H]1[C@H]2C=C[C@H](N=C2)[C@@H]1C=O: +0.04 ± 0.04
- O=C/C=C/O.c1c[nH]cn1 → O=C[C@H]1[C@H](O)[C@@H]2C=N[C@H]1N2: +0.09 ± 0.03
- NCc1cccs1.c1ccncc1 → NCC1=C[C@H]2[C@H]3C=C[C@H](N=C3)[C@H]2S1: +0.51 ± 0.04
- C#N.Cc1ccc(/C=C/C=O)cc1 → CC1=C[C@H]2N=C[C@@H](C=O)C=C2C=C1: +0.45 ± 0.04
- NCc1ccc(Cl)cc1.c1ccoc1 → NCC1=C[C@H]2C(Cl)=C[C@@H]1[C@@H]1OC=C[C@@H]12: +0.53 ± 0.04
- C=CC(=C)OC.O=C/C=C\F → C=C[C@]1(OC)COC=C[C@H]1F: -0.92 ± 0.03
- C#N.N#Cc1ccc(CN)cc1 → N#CC1=C[C@H]2N=C[C@@H]1C=C2CN: +0.90 ± 0.04